Partners for O=CCCC(=O)O: lowest computed barriers found (gas phase, electronic energies; relative to separate molecules)

| partner | products | barrier (kcal/mol) | reaction energy (kcal/mol) |
|---|---|---|---|
| acetic acid | CC(=O)OC(O)CCC(=O)O | 8.7 ± 0.4 | -11.6 ± 0.4 |
| methylamine | CNC(O)(O)CCC=O | 34.0 ± 0.6 | -0.3 ± 0.6 |
| aniline | NC1(OC(=O)CCC=O)C=CC=CC1 | 35.3 ± 1.0 | +20.4 ± 1.0 |
| methyl hydroperoxide | COOC(O)(O)CCC=O | 37.6 ± 0.4 | -4.6 ± 0.4 |
| pyridine | O=C(O)CC[C@H]1O[C@@H]2C=C[C@H]1N=C2 | 41.0 ± 0.9 | +17.9 ± 0.9 |
| pyrrole | O=C(O)C/C=C/OC1C=CNC1 | 44.7 ± 0.8 | +18.5 ± 0.8 |